Computed reactions and their energies (electronic energies, gas phase; from a machine-learned potential, ±2 kJ/mol)

CCCC1=C(N)[O:2][NH:1]1 → CCCC(C(N)=[O:2])=[NH:1] (ring opening): broken N1–O2; reaction energy -328 kJ/mol

CCC[C:1]1=C(N)O[NH:2]1 → CCC[CH:1]1C(=[NH2+])O[N-:2]1 ([1,2] hydrogen shift): broken N2–H3; formed C1–H3; reaction energy 108 kJ/mol